Calculated reaction path (gas phase, electronic energies; ±0.3 kcal/mol)

CC#C/C(C)=C/C=O → C=C(C#CC)/C=C\O ([1,5] hydrogen shift)

Start (Å)
C -0.756 0.471 -1.484
C 0.118 -0.111 -0.628
C 1.311 -0.922 -1.052
C -0.670 0.405 -2.944
O 0.231 -0.109 -3.577
C -0.085 0.049 0.775
C -0.217 0.160 1.972
C -0.390 0.307 3.413
H -1.589 1.029 -1.079
H 1.041 -1.631 -1.829
H 1.731 -1.442 -0.196
H 2.073 -0.270 -1.479
H -1.514 0.876 -3.475
H 0.150 -0.470 3.949
H -0.016 1.274 3.744
H -1.443 0.242 3.680

Saddle point (Å), 31.2 kcal/mol above the start
C -0.505 0.810 -1.458
C 0.363 0.158 -0.565
C 1.452 -0.606 -1.052
C -0.607 0.278 -2.741
O 0.205 -0.577 -3.232
C 0.005 0.102 0.816
C -0.281 0.062 1.990
C -0.625 0.015 3.405
H -1.305 1.433 -1.091
H 0.840 -0.969 -2.225
H 1.932 -1.275 -0.352
H 2.140 -0.089 -1.717
H -1.500 0.495 -3.325
H -0.124 -0.816 3.896
H -0.319 0.937 3.898
H -1.699 -0.100 3.539

Product (Å), 8.2 kcal/mol from the start
C -0.398 0.751 -1.421
C 0.551 0.142 -0.474
C 1.789 -0.265 -0.817
C -0.609 0.324 -2.672
O -0.000 -0.717 -3.287
C 0.085 0.005 0.875
C -0.354 -0.070 1.998
C -0.876 -0.156 3.356
H -1.025 1.552 -1.057
H 0.578 -1.148 -2.647
H 2.438 -0.725 -0.088
H 2.176 -0.090 -1.812
H -1.344 0.789 -3.312
H -0.447 -1.007 3.883
H -0.637 0.747 3.916
H -1.959 -0.272 3.345

Bond lengths, start to saddle to product (Å; atoms in order): C3–H10 1.09, 1.37, 2.36; O5–H10 2.46, 1.25, 0.96